Computed reactions, easiest found (gas phase, no zero-point energy; reactants and products apart; closed-shell steps only)

# O=C[C@@H]1C[C@H](O)C1

| product | reaction energy (kJ/mol) | barrier (kJ/mol) | kind |
|---|---|---|---|
| O[C@H]1O[C@@H]2C[C@H]1C2 | 18 ± 1 | 191 ± 1 |  |
| CC(C=O)CC=O | -58 ± 1 | 283 ± 8 |  |
| O.O=CC1C=CC1 | 79 ± 1 | 311 ± 1 | loss of water |
| OC=C1CC(O)C1 | 41 ± 1 | 312 ± 1 | [1,3] hydrogen shift |

# CCP(S)ON

| product | reaction energy (kJ/mol) | barrier (kJ/mol) | kind |
|---|---|---|---|
| CCP(S)[NH2+][O-] | 121 ± 2 | 146 ± 2 | [1,2] shift of a group |
| CCP=S.NO | 125 ± 2 | 156 ± 2 |  |

# C/C(N)=C(\C)NCC=O

| product | reaction energy (kJ/mol) | barrier (kJ/mol) | kind |
|---|---|---|---|
| C=COC(C)(N)C(C)=N | 13 ± 3 | 150 ± 3 | [3,3] sigmatropic shift |
| CC(=N)C1(C)NCCO1 | -29 ± 3 | 211 ± 3 |  |
| CC(=N)C(C)=N.CC=O | 22 ± 3 | 222 ± 9 | loss of acetaldehyde |
| CC(=N)C(C)N/C=C\O | 2 ± 3 | 226 ± 3 |  |
| CC1=NC[C@H](O)[C@@]1(C)N | -57 ± 3 | 253 ± 3 |  |
| C/C(N)=C(\C)N/C=C/O | 40 ± 3 | 294 ± 3 | [1,3] hydrogen shift |

# ClC/C=C/Oc1ccccc1.NO

| product | reaction energy (kJ/mol) | barrier (kJ/mol) | kind |
|---|---|---|---|
| NOC(CCl)COc1ccccc1 | -72 ± 4 | 237 ± 4 | addition |
| ONC(CCl)COc1ccccc1 | -91 ± 4 | 240 ± 4 | addition |

# C[Si](C)(C)/C=C/CCl.NO

| product | reaction energy (kJ/mol) | barrier (kJ/mol) | kind |
|---|---|---|---|
| C[Si](C)(C)CC(CCl)NO | -99 ± 3 | 179 ± 3 | addition |
| C[Si](C)(C)CC(CCl)ON | -78 ± 3 | 207 ± 3 | addition |
| C=CCCl.C[Si](C)(C)NO | -37 ± 3 | 229 ± 3 |  |
| C[Si](C)(C)C(CCCl)NO | -78 ± 3 | 305 ± 4 | addition |

# Br.O/C=C\CCl

| product | reaction energy (kJ/mol) | barrier (kJ/mol) | kind |
|---|---|---|---|
| OC(Br)CCCl | -87 ± 2 | 85 ± 2 | addition |
| OCC(Br)CCl | -76 ± 2 | 173 ± 2 | addition |

# CO/C=C/CCl

| product | reaction energy (kJ/mol) | barrier (kJ/mol) | kind |
|---|---|---|---|
| C=CC(Cl)OC | 5 ± 2 | 161 ± 2 | [1,3] shift of a group |
| COC/C=C/Cl | 24 ± 2 | 317 ± 2 | [1,3] hydrogen shift |

# BrCC#CCBr.OC1CC=N1

| product | reaction energy (kJ/mol) | barrier (kJ/mol) | kind |
|---|---|---|---|
| OC1=NC(/C(=C/CBr)CBr)C1 | -230 ± 3 | 137 ± 3 | addition |
| OC1C=CN1/C(=C/CBr)CBr | -141 ± 3 | 165 ± 3 | addition |
| BrC/C=C(\CBr)OC1CC=N1 | -145 ± 3 | 205 ± 3 | addition |